Calculated reaction energies (gas phase, no zero-point energy; relative to the pair in contact; products in contact; ±0.5 kcal/mol)

From C#CCOC(=O)OC.[OH-]

| product | reaction energy (kcal/mol) | kind |
|---|---|---|
| O.[CH-]=C=COC(=O)OC | -5 | hydrogen transfer between molecules |
| [CH-]=C(O)COC(=O)OC | -12 | addition |